Calculated reactions, lowest barriers found (gas phase, electronic energies; reactants and products apart; from a machine-learned potential)

reactant: CN1[C@@H]2NS[C@@]21N
product: C/N=C(N)/C=[NH+]\[S-]
barrier: 21.0 ± 0.5 kcal/mol
reaction energy: -33.1 ± 0.6 kcal/mol

reactant: CN1[C@@H]2NS[C@@]21N
product: CN(C=N)C(N)=S
barrier: 26.1 ± 0.5 kcal/mol
reaction energy: -58.6 ± 0.5 kcal/mol

reactant: CN1[C@@H]2NS[C@@]21N
product: C/N=C/[C-](N)[S+]=N
barrier: 34.3 ± 0.5 kcal/mol
reaction energy: -22.4 ± 0.5 kcal/mol

reactant: CN1[C@@H]2NS[C@@]21N
product: CNC1NSC1=N
barrier: 53.5 ± 0.5 kcal/mol
reaction energy: -22.3 ± 0.5 kcal/mol

reactant: CN1[C@@H]2NS[C@@]21N
product: CNC1(N)C=NS1
barrier: 54.3 ± 0.5 kcal/mol
reaction energy: -20.7 ± 0.5 kcal/mol

reactant: CCN(C=C=NN)CO
product: C=O.CC/N=C/C=N\N
barrier: 29.7 ± 0.6 kcal/mol
reaction energy: -4.7 ± 0.6 kcal/mol

reactant: CCN(C=C=NN)CO
product: C=O.CC/N=C\C=N\N
barrier: 42.8 ± 0.7 kcal/mol
reaction energy: +0.7 ± 0.6 kcal/mol

reactant: CCN(C=C=NN)CO
product: CC[NH+](C=C=N[NH-])CO
barrier: 49.4 ± 0.6 kcal/mol
reaction energy: +33.1 ± 0.6 kcal/mol

reactant: CCN(C=C=NN)CO
product: CCN(/C=C\N=N)CO
barrier: 50.8 ± 0.7 kcal/mol
reaction energy: -18.9 ± 0.6 kcal/mol

reactant: C[C@@H]1C[C@@](O)(C=O)NS1
product: CC(CC(=O)C=O)SN
barrier: 39.2 ± 0.6 kcal/mol
reaction energy: +6.0 ± 0.6 kcal/mol

reactant: C[C@@H]1C[C@@](O)(C=O)NS1
product: CC1CC(C=O)=NS1.O
barrier: 55.3 ± 0.6 kcal/mol
reaction energy: +2.8 ± 0.6 kcal/mol

reactant: C#CC(O)(NC=O)SS[SiH3]
product: C#CC(=O)SS[SiH3].N=CO
barrier: 21.6 ± 0.7 kcal/mol
reaction energy: +14.2 ± 0.7 kcal/mol

reactant: C#CC(O)(NC=O)SS[SiH3]
product: C#CC(=O)NC=O.[SiH3]SS
barrier: 36.7 ± 0.7 kcal/mol
reaction energy: +3.1 ± 0.7 kcal/mol

reactant: C#CC(O)(NC=O)SS[SiH3]
product: N=COC=C=C(O)SS[SiH3]
barrier: 41.7 ± 0.7 kcal/mol
reaction energy: +14.6 ± 0.7 kcal/mol

reactant: C#CC(O)(NC=O)SS[SiH3]
product: C#CC(O)(/N=C/O)SS[SiH3]
barrier: 49.3 ± 0.7 kcal/mol
reaction energy: +10.5 ± 0.7 kcal/mol

reactant: C#CC(O)(NC=O)SS[SiH3]
product: C#C/C(=N/C=O)SS[SiH3].O
barrier: 59.0 ± 0.7 kcal/mol
reaction energy: +19.1 ± 0.7 kcal/mol

reactant: C[BH2-][O+]1CC1S
product: CBOCCS
barrier: 24.7 ± 0.4 kcal/mol
reaction energy: -65.8 ± 0.4 kcal/mol

reactant: C[BH2-][O+]1CC1S
product: C[BH2-]OCC=[SH+]
barrier: 33.0 ± 0.4 kcal/mol
reaction energy: +29.8 ± 0.4 kcal/mol

reactant: C[BH2-][O+]1CC1S
product: CBOC(C)S
barrier: 39.5 ± 0.5 kcal/mol
reaction energy: -68.0 ± 0.4 kcal/mol

reactant: C[C@@H]1N[C@](C)(Cl)[C@H]1S
product: CC1=N[C@@H](C)[C@@H]1S.Cl
barrier: 19.8 ± 0.6 kcal/mol
reaction energy: +13.7 ± 0.6 kcal/mol

reactant: C[C@@H]1N[C@](C)(Cl)[C@H]1S
product: C=C1N[C@@H](C)[C@@H]1S.Cl
barrier: 24.3 ± 0.6 kcal/mol
reaction energy: +20.6 ± 0.6 kcal/mol

reactant: C[C@@H]1N[C@](C)(Cl)[C@H]1S
product: C=C(Cl)[C@@H](S)[C@H](C)N
barrier: 71.8 ± 0.6 kcal/mol
reaction energy: -0.9 ± 0.6 kcal/mol

reactant: C=CC(S)NN.O=NPC=S
product: C[C@@H](S/C=P/N=O)[C@H](S)NN
barrier: 16.4 ± 2.1 kcal/mol
reaction energy: -31.3 ± 2.1 kcal/mol

reactant: C=CC(S)NN.O=NPC=S
product: NN/C(S)=C\CSCPN=O
barrier: 19.5 ± 2.1 kcal/mol
reaction energy: -28.0 ± 2.1 kcal/mol

reactant: C=CC(S)NN.O=NPC=S
product: NNC(S)CCO/N=P/C=S
barrier: 21.9 ± 2.1 kcal/mol
reaction energy: -32.0 ± 2.1 kcal/mol

reactant: C=CC(S)NN.O=NPC=S
product: C=CC(NN)SSCPN=O
barrier: 33.0 ± 2.1 kcal/mol
reaction energy: -29.6 ± 2.1 kcal/mol

reactant: C#COC1OC1=O
product: C#COC=O.[C-]#[O+]
barrier: 19.6 ± 0.3 kcal/mol
reaction energy: -28.3 ± 0.3 kcal/mol